Isomers by computed energy, kcal/mol (electronic energies, gas phase; best shapes found; from a machine-learned potential)

isomer,energy
CC1CC=CPC1,0
C=C(C)C/C=C\P,24 ± 1
C=C1CCC=[PH2]C1,44 ± 1

isomer,energy
CS(=O)C1CC(=O)NC1=O,0
CS(=O)C1CC(O)=NC1=O,15 ± 1
CS(=O)C1CC(=O)N=C1O,17 ± 1
C[S+](O)C1=C([O-])NC(=O)C1,19 ± 1
CS(=O)C1C=C(O)NC1=O,22 ± 1
[CH2-][S+](O)C1CC(=O)NC1=O,27 ± 1
C[S+]1[CH-]CC(=O)NC(=O)O1,35 ± 1
C[S+](O)C1CC(=O)N=C1[O-],38 ± 1
[CH2-][S+]1OC2(O)NC(=O)CC12,38 ± 1
C[S+]1C=C([O-])NC(=O)CO1,38 ± 1

isomer,energy
O=C1CC2CSC=C2C(=O)O1,0
CC1=C(C=S)C(=O)OC(=O)C1,15 ± 1
C=C1CC(=O)OC(O)=C1C=S,20 ± 1
C/C(C=C=O)=C(\C=S)C(=O)O,36 ± 1

isomer,energy
CC(=N)/C(C)=N/SCC=C=O,0
C=CC(=O)C(C)(N=S)C(C)=N,24 ± 2
C=C=C(O)C(C)(N=S)C(C)=N,47 ± 2

isomer,energy
CC1=NCOC(=S)C1,0
C=C1CC(=S)OCN1,7 ± 1
C=C1C=C(S)OCN1,13 ± 1
C1N[C@@]23CS[C@@]2(C3)O1,48 ± 1

isomer,energy
C=[P+]([O-])CC(=O)/C=C\Br,0
O=C(/C=C\Br)CP1CO1,12 ± 1
O=CPCC(=O)/C=C\Br,12 ± 1
OC(=C=CBr)CP1CO1,36 ± 1

isomer,energy
CCCCCC(=O)Cl,0
C[C@@H]1CCC[C@@H](Cl)O1,2 ± 1
C/C=C/CCC(O)Cl,17 ± 1
C=CCCCC(O)Cl,20 ± 1
CC(O)CC/C=C/Cl,21 ± 1

isomer,energy
CN(C(=N)N)C(=O)CC#N,0
CN(C(N)=[NH2+])/C([O-])=C/C#N,15 ± 1
CN(C(=N)N)C(=O)C=C=N,23 ± 1

isomer,energy
COCC1=CCC(C)CS1,0
C=C(C)C/C=C(\S)COC,19 ± 1
C=C(C)CCC(=S)COC,19 ± 1
COCC(=S)/C=C\C(C)C,19 ± 1
COC/C=C/CC(C)C=S,23 ± 1

isomer,energy
C[C@@H]1CCC[C@@H]1BO,0
C=C(BO)CC(C)C,8 ± 1
C=C(BO)C(C)CC,9 ± 1
C=CC(C)CCBO,13 ± 1
CC[C@@H](C)[C@@]1(C)BO1,35 ± 1